[R]C1=CC1 with methanethiolate: calculated barriers for 5 substituents R (electronic energies, gas phase; relative to the pair in contact; lowest routes found; machine-learned potential, ±0.6 kcal/mol)

R = 2-oxopropyl: CC(=O)CC1=CC1.C[S-] → [CH2-]/C=C(\CC(C)=O)SC

| R | barrier relative to R = H (kcal/mol) | reaction energy (kcal/mol) |
|---|---|---|
| trimethylsilyl | -11.2 | -32.1 |
| dihydroxyboryl | -6.3 | -31.1 |
| acetyl | -5.4 | -49.8 |
| H | 0.0 | -28.1 |
| 2-oxopropyl | +1.5 | -27.2 |
(R = H: 31.3 kcal/mol)